Calculated reactions, lowest barriers found (electronic energies, gas phase; reactants and products apart; machine-learned potential)

C[SiH](C)OC#CN

| product | barrier (kJ/mol) | reaction energy (kJ/mol) |
|---|---|---|
| C[SiH](C)C([O-])=C=[NH2+] | 145 ± 2 | +96 ± 2 |
| C[Si](C)=[O+]/[C-]=C/N | 186 ± 2 | +163 ± 9 |
| C[Si@@H]1C[C@H](N)[C]O1 | 232 ± 9 | +48 ± 2 |
| C=[SiH]C.NC=C=O | 256 ± 2 | +212 ± 2 |
| C[SiH](C)O[C]C=N | 302 ± 2 | +89 ± 2 |

* * *

NC1=NOSS1.O[C@@]12CN[C@@H]1C2

| product | barrier (kJ/mol) | reaction energy (kJ/mol) |
|---|---|---|
| N[C@]1(O[C@@]23CN[C@@H]2C3)NOSS1 | 164 ± 4 | -6 ± 4 |